Easiest reactions found, calculated (gas phase, no zero-point energy; products apart, ions in contact; closed-shell steps only; from a machine-learned potential)

# [OH+]=C1CCOCO1

| product | barrier (eV) | reaction energy (eV) | kind |
|---|---|---|---|
| O=C1CCOC=[O+]1.[H][H] | 3.46 ± 0.01 | 1.37 ± 0.01 | loss of hydrogen |
| [OH+]=C1CC[OH+][CH-]O1 | 3.96 ± 0.01 | 3.32 ± 0.01 | [1,2] hydrogen shift |

# CC1=C(F)NC1

| product | barrier (eV) | reaction energy (eV) | kind |
|---|---|---|---|
| C=C(C)C(=N)F | 1.25 ± 0.02 | -1.22 ± 0.02 | ring opening |
| C[C@]12CN1[C@H]2F | 3.24 ± 0.02 | 0.51 ± 0.02 |  |
| C=C1CN=C1F.[H][H] | 3.81 ± 0.02 | 1.15 ± 0.02 | loss of hydrogen |
| C/C(F)=C1\CN1 | 4.52 ± 0.02 | 0.51 ± 0.02 |  |

# CC[O+]([BH-]1CSC1=O)C(C)Br

| product | barrier (eV) | reaction energy (eV) | kind |
|---|---|---|---|
| CCC(=O)SCBOC(C)Br | 2.17 ± 0.03 | -1.91 ± 0.04 |  |

# C=C(F)/C=C/CCC

| product | barrier (eV) | reaction energy (eV) | kind |
|---|---|---|---|
| CCCC1C=C(F)C1 | 2.00 ± 0.02 | 0.47 ± 0.02 | ring closure (ring of 4) |
| C/C(F)=C\[C@H]1C[C@H]1C | 3.10 ± 0.02 | 0.36 ± 0.02 |  |
| C/C(F)=C\[C@H]1C[C@@H]1C | 3.13 ± 0.02 | 0.34 ± 0.02 |  |
| CC/C=C\C=C(/C)F | 3.21 ± 0.02 | -0.06 ± 0.02 | [1,5] hydrogen shift |

# CC(C)C(O)(F)[SiH3]

| product | barrier (eV) | reaction energy (eV) | kind |
|---|---|---|---|
| CC(C)C(O)[SiH2]F | 0.93 ± 0.02 | -1.85 ± 0.02 |  |
| CC(C)C(O)=[SiH2].F | 2.56 ± 0.02 | 1.52 ± 0.02 | loss of hydrogen fluoride |
| CC(C)C1(F)O[SiH2]1.[H][H] | 2.88 ± 0.02 | 0.99 ± 0.02 | loss of hydrogen |
| CC(C)C(F)=[SiH2].O | 3.02 ± 0.02 | 1.68 ± 0.02 | loss of water |

# CCCOC#CCOCC=O

| product | barrier (eV) | reaction energy (eV) | kind |
|---|---|---|---|
| C=CC.O=C=CCOCC=O | 1.53 ± 0.02 | -0.59 ± 0.02 | loss of propene |
| CCCOC1=C=COCC1O | 2.16 ± 0.02 | 0.02 ± 0.02 |  |

# COCC(O)(P)NO

| product | barrier (eV) | reaction energy (eV) | kind |
|---|---|---|---|
| COCC(=P)NO.O | 2.06 ± 0.02 | 0.41 ± 0.02 | loss of water |
| COCC(NO)PO | 2.09 ± 0.02 | -0.58 ± 0.02 |  |
| COCC(O)(O)NP | 2.16 ± 0.03 | -2.04 ± 0.02 |  |
| COCC(=N)O.OP | 2.22 ± 0.02 | -1.75 ± 0.03 |  |
| COC/C(P)=N\O.O | 2.54 ± 0.02 | 0.08 ± 0.02 | loss of water |

# C/C=C(/C)S

| product | barrier (eV) | reaction energy (eV) | kind |
|---|---|---|---|
| CCC(C)=S | 2.22 ± 0.02 | -0.10 ± 0.02 |  |
| C[C@H]1S[C@@H]1C | 2.40 ± 0.09 | -0.10 ± 0.02 |  |
| C=CC(C)=S.[H][H] | 2.43 ± 0.02 | 1.40 ± 0.02 | loss of hydrogen |
| C=C=CC.S | 3.54 ± 0.02 | 1.55 ± 0.02 | loss of hydrogen sulfide |
| C=CC(=C)S.[H][H] | 3.93 ± 0.02 | 1.61 ± 0.02 | loss of hydrogen |
| C.CC=C=S | 4.42 ± 0.02 | 1.02 ± 0.02 | loss of methane |

# CS[C@H]1CN[C@@H]1S

| product | barrier (eV) | reaction energy (eV) | kind |
|---|---|---|---|
| CSC(C=S)CN | 1.28 ± 0.02 | -0.41 ± 0.02 |  |
| CSCCNC=S | 3.08 ± 0.02 | -0.95 ± 0.02 |  |

# C[C@H](O)C[C@H]1O[C@@](C)(N)[C@@H]1S

| product | barrier (eV) | reaction energy (eV) | kind |
|---|---|---|---|
| C/C(N)=C\S.CC(O)CC=O | 1.68 ± 0.03 | 0.52 ± 0.03 | retro-[2+2] cycloaddition |
| CC(N)=O.CC(O)C/C=C/S | 2.30 ± 0.03 | -0.14 ± 0.03 | retro-[2+2] cycloaddition |
| C[C@@H](N)O[C@@H](C=S)C[C@H](C)O | 2.85 ± 0.03 | 0.42 ± 0.03 |  |
| C=CC[C@H]1O[C@@](C)(N)[C@@H]1S.O | 3.15 ± 0.03 | 0.77 ± 0.03 | loss of water |

# CC1C=C1C[SiH2]O

| product | barrier (eV) | reaction energy (eV) | kind |
|---|---|---|---|
| C=C1CC1C.O=[SiH2] | 1.48 ± 0.02 | 1.49 ± 0.02 |  |
| C=C1C=C1C.O[SiH3] | 2.65 ± 0.02 | 1.54 ± 0.02 |  |
| CC1=CC1C.O=[SiH2] | 3.12 ± 0.02 | 1.99 ± 0.02 |  |

# C/N=N\C(N)OC[SiH](C)C

| product | barrier (eV) | reaction energy (eV) | kind |
|---|---|---|---|
| C=N/N=C/OC[SiH](C)C.N | 1.82 ± 0.03 | -0.14 ± 0.03 | loss of ammonia |
| C=N/N=C/N.C[SiH](C)CO | 2.12 ± 0.03 | -0.10 ± 0.03 |  |
| C/N=N\C=N.C[SiH](C)CO | 2.58 ± 0.03 | 0.86 ± 0.03 |  |
| C/N=N\C(N)O[Si](C)(C)C | 2.77 ± 0.03 | -2.13 ± 0.03 |  |